[1,5] hydrogen shift, calculated (gas phase, electronic energies; closed-shell steps only; machine-learned potential)

(barrier, reaction energy; kcal/mol)
C=CC([O-])(C=C)CC(C)=O>>C=CC(O)(C=C)CC(=C)[O-]  8 ± 1  -6 ± 1
CC1=C(C(=S)C(=O)F)N1>>CC1=NC/1=C(\S)C(=O)F  16 ± 1  -25 ± 1
C=C(C)/C(O)=C(/C)O>>CC(=O)C(O)=C(C)C  22 ± 1  -17 ± 1
C=C(O)C(=C=N)/C(O)=N/C>>C=C(O)/C(C#N)=C(\O)NC  29 ± 1  -29 ± 1
C=CC([O-])(C#CC)C=C>>C=CC(O)(C#C[CH2-])C=C  30 ± 1  +4 ± 1
C#CCC([O-])(C=C)C=C>>[C-]#CCC(O)(C=C)C=C  31 ± 1  +4 ± 1
C/C=C(/C)C(=O)C(C)CBr>>C=C/C(C)=C(\O)C(C)CBr  38 ± 1  +9 ± 1
NCC(=C=NC=O)CS>>NCC(=C=[NH+]C=O)C[S-]  38 ± 1  +37 ± 1
C=C(/N=C\C)C1CCC1>>C=C/N=C(\C)C1CCC1  41 ± 1  -2 ± 1
CC1CC=C(F)C=NC1>>CC1C=CC(F)=CNC1  43 ± 1  +1 ± 1
C=C/N=N\C#CCl>>C=C=NN=C=CCl  49 ± 1  -10 ± 1
Oc1n[nH]nc1F>>Oc1nn[nH]c1F  52 ± 1  +8 ± 1
C=C1N=NC(C)N=C1Cl>>Cc1nnc(C)c(Cl)n1  52 ± 1  -29 ± 1
C/C(CO)=C(/C#N)CO>>C/C(=C\O)C(=C=N)CO  60 ± 1  +22 ± 1
CC(C)(C)[CH-]C#N>>[CH2-]C(C)(C)C=C=N  66 ± 1  +59 ± 1
O=NC1=NCCC1=S>>O/N=C1\N=CCC1=S  69 ± 2  -22 ± 2
O=NC1=NCCC1=S>>O/N=C1/N=CCC1=S  76 ± 2  -21 ± 2
C=C1SC(Br)C=C1N>>Cc1sc(Br)cc1N  77 ± 1  -9 ± 1
N#C[CH-]c1ccc(F)cc1>>N#C[C-]=C1C=CC(F)C=C1  107 ± 1  +37 ± 1